Computed activation energies (gas phase, no zero-point energy; closed-shell steps only; machine-learned potential, ±0.6 kcal/mol)

**C=CC(C#CN)OC**

| product | barrier (kcal/mol) |
|---|---|
| CO[C@@H]1C(=C=N)[C@H]1C | 48.1 |
| C=C/C(=C\[C]N)OC | 55.7 |
| C#C.COC=C=CN | 68.7 |
| C=CC(C=C=N)OC | 75.0 |

**C[C@@]12C=C(F)[C@@H](C1)O2**

| product | barrier (kcal/mol) |
|---|---|
| CC1=C[C@]2(F)O[C@@H]2C1 | 27.8 |
| C=C/C(F)=C\C(C)=O | 47.7 |

**C[Si](C)(C)C1COOO1**

| product | barrier (kcal/mol) |
|---|---|
| C[Si](C)(C)C(C=O)[OH+][O-] | 47.6 |